Calculated relative energies of isomers, kJ/mol (electronic energies, gas phase; best shapes found; from a machine-learned potential, ±2 kJ/mol)

C[C@]1(O)CN=C[C@H]1Br < CC1(O)C=C(Br)NC1 < C=C(Br)NCC(C)=O < C/C(=C/C(=N)Br)CO
0, 21, 40, 48